[1,3] shift of a group, calculated barrier and reaction energy (gas phase, electronic energies; closed-shell steps only; machine-learned potential)

(barrier, reaction energy; kcal/mol)
OC1=C2CON2N1>>OC12NN=C1CO2  12.7 ± 2.1  -32.2 ± 0.5
C=C=C(Cl)OOC(O)OCC>>C=C(OC(O)OCC)C(=O)Cl  13.5 ± 2.1  -92.6 ± 0.8
B[C@@H](C)[C@@H]1CN1>>CC1[BH2-]C[NH+]=C1  15.1 ± 0.4  -17.5 ± 0.4
N=COC=O>>O=CNC=O  26.6 ± 0.3  -15.8 ± 0.3
C=CC(=C=S)C(Br)OC>>C=C/C(=C/OC)C(=S)Br  29.4 ± 0.6  -1.4 ± 0.6
C#CC(CC)(NC)SC>>CCC(=C=CSC)NC  39.4 ± 0.7  -7.4 ± 0.6
CO/C(O)=C1\CCSC1>>CC1(C(=O)O)CCSC1  47.8 ± 2.1  -40.6 ± 0.6
C/C=C1\OCC1(C)N>>C[C@@H]1C[C@@](C)(N)C1=O  51.5 ± 2.1  -17.2 ± 0.6
O=C(Cl)N1SCCS1>>ClC1=NSCCSO1  54.9 ± 0.6  22.9 ± 0.6
CO/C=C(\Cl)C1CC1>>CC(Cl)(C=O)C1CC1  78.0 ± 2.1  -21.7 ± 0.6